Lowest calculated barriers found (gas phase, electronic energies; products apart; closed-shell steps only; ±3 kJ/mol)

{
  "reactant": "CO[C@@H](C/C=C/Cl)[C@](C)(O)F",
  "reactions_kj_mol": [
    {
      "product": "C=C(O)C(C/C=C/Cl)OC.F",
      "barrier": 237,
      "reaction_energy": 77,
      "type": "loss of hydrogen fluoride"
    },
    {
      "product": "CO[C@H]1CC[C@@H](Cl)O[C@]1(C)F",
      "barrier": 290,
      "reaction_energy": -57
    },
    {
      "product": "C=C(F)C(C/C=C/Cl)OC.O",
      "barrier": 330,
      "reaction_energy": 100,
      "type": "loss of water"
    },
    {
      "product": "CO/C(C/C=C/Cl)=C(/C)F.O",
      "barrier": 347,
      "reaction_energy": 101,
      "type": "loss of water"
    },
    {
      "product": "C.COC(C/C=C/Cl)C(=O)F",
      "barrier": 369,
      "reaction_energy": 23,
      "type": "loss of methane"
    }
  ]
}